Isomers, calculated energies in kJ/mol (electronic energies, gas phase; best shapes found; from a machine-learned potential)

CC(/C=C/C(=O)O)CC=O < C/C=C/C1OCCOC1=O < C=COC(/C=C/C)C(=O)O < C/C=C/C=C(/O)OCC=O
0, 75 ± 2, 87 ± 2, 154 ± 2

---

FC(F)(F)C1=CC(C(F)(F)F)CCO1 < O=CCC(/C=C\C(F)(F)F)C(F)(F)F < F[C@@H]1CC(F)(F)[C@H](/C=C/C(F)(F)F)O1 < C=COC(/C=C/C(F)(F)F)C(F)(F)F < C/C=[O+]\[C-](/C=C/C(F)(F)F)C(F)(F)F
0, 35 ± 4, 39 ± 4, 111 ± 4, 273 ± 4

---

C=C(Cl)C(=C)CCl < ClCC1=C(Cl)CC1 < C=C1CCC1(Cl)Cl < C=C=C(Cl)CCCl < ClCC1=C(CCl)C1
0, 22 ± 2, 31 ± 2, 60 ± 2, 136 ± 2

---

C1=C(c2ccncc2)OCCC1 < O=CCC/C=C/c1ccncc1 < O=CCC/C=C\c1ccncc1 < C=COC(C=C)c1ccncc1 < C=COC1(c2ccncc2)CC1 < C=C/C=C1\C=CN=CC1CC=O < C=C/C=C1/C=CN=CC1CC=O < C=CO/C(C=C)=C1\C=CN=CC1 < C=C[C-](/[O+]=C\C)c1ccncc1 < C=CO[C@@H]1C2=C[C@H]3C[C@@H]1[C@@H]2C=N3
0, 29 ± 4, 36 ± 4, 117 ± 4, 128 ± 4, 144 ± 4, 148 ± 4, 210 ± 4, 255 ± 4, 348 ± 4

---

C=C(N=C=O)N=C=O < O=C=NC1=NC(=O)C1 < O=C1CC(=O)N=C=N1 < O=C/N=C1\C2C(=O)N12
0, 51 ± 2, 126 ± 2, 276 ± 2

---

C=COC/C=C\S(C)(=O)=O < CS1(=O)=CC2COC(C2)O1 < C=C1OCCC=S(C)(=O)O1 < CC1OCC=C=S(C)(=O)O1
0, 69 ± 3, 141 ± 3, 163 ± 3